[3,3] sigmatropic shift, calculated reaction energy (electronic energies, gas phase; closed-shell steps only)

reaction energy in kcal/mol
CC1CC=NC(OC=O)=N1>>C[C@H]1C[C@@H](OC=O)N=C=N1  33.2 ± 0.7
C=C=CN(O)C1=CCC1>>C#CCC1CC/C1=N\O  -21.0 ± 0.6
C=NC(=C)N(C)C(C)=S>>C=C=NCS/C(C)=N/C  14.7 ± 0.6
C=N[C@H]1CN[C@]1(Cl)C#CBr>>ClC1=C=C(Br)C/N=C/CN1  -13.0 ± 0.7
C=C=CCC=C(C)C>>C#CCC(C)(C)C=C  1.4 ± 0.3
C=C1[SiH2]OCC(=C=CC)S1>>CC1C#CCO[SiH2]C(=S)C1  5.5 ± 0.7
C=C(O)C(C)O/C(=C/S)C[SiH3]>>C/C=C(/O)CC(S)C(=O)C[SiH3]  -21.7 ± 0.8
C=C=C(OC(C)=O)/C(C)=C/O>>C=C=C=C(C)C(O)OC(C)=O  1.3 ± 0.4
C/C=C1/SC1=C=COC>>CO[C@H]1C#CC(=S)[C@H]1C  33.5 ± 0.6
C=CCCS(N)(=O)=O>>C=CCOS(=C)(N)=O  56.4 ± 0.6
CC1CC=NC(OC=O)=N1>>C[C@H]1C[C@H](OC=O)N=C=N1  34.1 ± 0.7
C#CCC(C)(N)C=O>>C=C=CO/C=C(\C)N  18.7 ± 0.6